Isomers, calculated energies in kJ/mol (electronic energies, gas phase; best shapes found; ±2 kJ/mol)

CC[C@@H]1C[C@@H](C)[C@H]2C[O+]12  0
CC(C)CC1(C)C=[O+]C1  47
CC(C=O)[CH+]CC(C)C  57
C=[O+]/C=C(\C)CC(C)C  72
C[C+](CC1CO1)C(C)C  94
C[C+](CC(C)C)C1CO1  96

---

CCN1CCC1=O  0
CCOC1=NCC1  92
C=NC(=C)OCC  109

---

CC/C=C(/C)CNO  0
C=C(CCC)CNO  5
CCCC1(C)CNO1  28
CCCC1(C)[CH-]N[OH+]1  402

---

N=C1CCC(=N)N1  0
N#CCCC(=N)N  27
N#CCC=C(N)N  64